Isomers, calculated energies in kcal/mol (gas phase, electronic energies; best shapes found)

C/N=C(\O)C(F)=C=O  0.0
C=NC(O)=C=C(O)F  13.8 ± 0.6
CN1C(=O)/C1=C(\O)F  19.8 ± 0.6
C/N=C(/[C]O)C(=O)F  26.1 ± 0.6
CN1C(O)=C1C(=O)F  29.1 ± 0.6

---

CC1(C)C=NN2/C(=C/F)C21  0.0
CC1(C)CN=NC1C#CF  8.2 ± 0.7
C=C(C)C/N=N\C=C=CF  24.8 ± 0.7

---

OCC1[BH2-][NH2+]1  0.0
BCC(N)O  6.6 ± 0.3
BC(N)CO  16.2 ± 0.3
[BH3-]C(O)C=[NH2+]  23.1 ± 0.3

---

CCc1cn[nH]n1  0.0
CCc1c[nH]nn1  3.8 ± 0.5
CCC1=NN=NC1  24.8 ± 0.5